Isomers by computed energy, kcal/mol (gas phase, electronic energies; best shapes found; machine-learned potential)

CSS[C@@](C)(S)[C@](C)(S)Cl < CS[C@@](C)(SS)[C@](C)(S)Cl < CS[C@](C)(S)[C@](C)(Cl)SS < CSC(C)([SH]=S)C(C)(S)Cl
0.0, 0.9 ± 0.7, 1.8 ± 0.7, 20.7 ± 0.7

---

CP(C)C([O-])O < CCP(C)O[O-] < CP(C)CO[O-] < [CH2-]P(C)COO
0.0, 50.1 ± 0.4, 72.0 ± 0.4, 83.7 ± 0.4

---

CC(=C=O)C=N < CC1=CNC1=O < CC12CN1C2=O
0.0, 8.1 ± 0.4, 27.9 ± 0.4

---

O=C(CBr)C(O)CO < O=CC(O)(CO)CBr < OC/C(O)=C(\O)CBr < OCC(O)/C(O)=C/Br < O[C@@H]1CO[C@]1(O)CBr
0.0, 2.7 ± 0.6, 9.4 ± 0.6, 10.8 ± 0.6, 16.1 ± 0.6

---

N=C(CBr)NCF < FC1(CBr)NCN1 < NC/C(CBr)=N/F < FNC1(CBr)CN1
0.0, 16.3 ± 0.5, 46.0 ± 0.5, 65.3 ± 0.5

---

CC(=O)/C(F)=C\NO < CC(=O)C(F)CN=O < CC(=O)C1(F)CN1O < C/C(O)=C(\F)CN=O < C=C(O)C1(F)CN1O < C/C([O-])=C(\F)C[NH+]=O
0.0, 7.6 ± 0.6, 14.1 ± 0.6, 18.4 ± 0.6, 26.5 ± 0.6, 32.7 ± 2.1